Isomers, calculated energies in eV (gas phase, no zero-point energy; best shapes found; machine-learned potential, ±0.03 eV)

C[C@@]12C[C@@H]1S[C@](C)(F)O2  0.00
C[C@H]1[C@@H]2O[C@@](C)(F)S[C@H]12  0.13
CC1=C[C@@H]1S[C@@](C)(O)F  1.40

C/C=C(C=O)/C(N)=N/C  0.00
CCC(=C=O)/C(N)=N/C  0.09
CCC1=C(N)N(C)C1=O  0.23

CCN(OCNN)C(N)=O  0.00
CCN(OCNN)C(=N)O  0.74
CCN(O[CH-]N[NH3+])C(N)=O  2.74

CN/C=N/C(S)(CBr)ON  0.00
C/N=C/NC(S)(CBr)ON  0.22
CN/C=[NH+]/C([S-])(CBr)ON  0.53

CC1(C)CC2S[SiH2]C=C21  0.00
CC1(C)C=CSC([SiH3])=C1  0.54
CC(C)(C#C[SiH3])CC=S  1.72
CC(C)(C#C[SiH3])/C=C/S  1.77
CC1=C=C([SiH3])SC(C)C1  1.91
C=CSC([SiH3])=C=C(C)C  1.97

CCCc1c[nH]c(S)c1  0.00
CCCC1=CN=C(S)C1  0.53
CCCc1ccn(S)c1  0.62
CCCC1=CC(S)N=C1  0.68
CCCC1=CN=CC1S  0.77
CCCC1=CN[C@@H]2S[C@H]12  0.78